Substituent effects on [R]CC(=O)OC(C)=O with formonitrile oxide ([3+2] cycloaddition), calculated (electronic energies, gas phase; relative to separate molecules; lowest routes found; from a machine-learned potential, ±0.9 kcal/mol)

R = methoxymethyl: C#[N+][O-].COCCC(=O)OC(C)=O → COCCC1(OC(C)=O)OC=NO1

barrier, kcal/mol
C#[N+][O-].CC(=O)OC(=O)CC=O → CC(=O)OC1(CC=O)OC=NO1: 17.0
C#[N+][O-].CC#CCC(=O)OC(C)=O → CC#CCC1(OC(C)=O)OC=NO1: 17.6
C#[N+][O-].CCCC(=O)OC(C)=O → CCCC1(OC(C)=O)OC=NO1: 16.8
C#[N+][O-].CC(=O)OC(=O)CC(F)(F)F → CC(=O)OC1(CC(F)(F)F)OC=NO1: 15.6
C#[N+][O-].COCCC(=O)OC(C)=O → COCCC1(OC(C)=O)OC=NO1: 17.1